Computed barriers and reaction energies (electronic energies, gas phase; from a machine-learned potential, ±2 kJ/mol)

O=C=[C:1]=NC(Br)=[C:2]=O → O=C=[C:1]1N=C(Br)[C:2]1=O (ring closure (ring of 4)): formed C1–C2; barrier 39 kJ/mol, energy change -68 kJ/mol

O=C=[C:2](N=C=[C:1]=O)[Br:3] → O=[C:1](C#[N+][C:2]#C[O-])[Br:3] ([1,4] shift of a group): broken C2–Br3; formed C1–Br3; barrier 107 kJ/mol, energy change -10 kJ/mol

O=[C:1]=C=[N:2][C:3](Br)=C=[O:4] → O=[C:1](C#[N:2])[O:4]C#[C:3]Br ([3,3] sigmatropic shift): broken N2–C3; formed C1–O4; barrier 116 kJ/mol, energy change -17 kJ/mol